Isomers, calculated energies in eV (electronic energies, gas phase; best shapes found; from a machine-learned potential, ±0.03 eV)

CCC/C(=C\C=N)CC < CCC/C(=C/C=N)CC < CCCC(=C=CN)CC
0.00, 0.02, 0.77

C[C@@H]1C[C@H](C)[C@@H](N)[C@@H](O)C1 < CC(C)C[C@H](C)[C@@H](N)C=O < C[C-]1C[C@@H](C)C[C@H](O)[C@@H]1[NH3+]
0.00, 0.72, 3.37